Computed reactions, easiest found (electronic energies, gas phase; relative to the pair in contact; products in contact; from a machine-learned potential, ±0.5 kcal/mol)

reaction, barrier, reaction energy (kcal/mol)
C=C(C)CCl.[C-]#N -> C=C(C)CC#N.[Cl-] | 11.9 | -37.5
C=C(C)CCl.[C-]#N -> C#N.C=C([CH2-])CCl | 26.8 | +25.9
C=C(C)CCl.[C-]#N -> [CH2-]C(C)(C#N)CCl | 29.4 | +19.8
C=C(C)CCl.[C-]#N -> C/C(=C\Cl)C[C-]=N | 46.3 | +45.2
CC#[O+].OCCCl -> CC(=[OH+])OCCCl | 28.3 | -18.1
CC#[O+].OCCCl -> CC(=O)O.C[CH+]Cl | 39.7 | +19.4
C=[NH2+].CC#CCCl -> C=C=C(C[NH3+])CCl | 12.5 | -25.0
C=[NH2+].CC#CCCl -> CC(=C=CCl)C[NH3+] | 15.3 | -20.2
C=[NH2+].CC#CCCl -> C[NH2+]C(C)=C=CCl | 29.4 | -13.3
C=[NH2+].CC#CCCl -> C=C=C(CCl)[NH2+]C | 30.2 | -16.0